Partners for O=C/C=C/c1ccc(F)cc1: lowest computed barriers found (gas phase, electronic energies; relative to separate molecules; closed-shell steps only; ±1 kcal/mol)

| partner | products | barrier (kcal/mol) | reaction energy (kcal/mol) |
|---|---|---|---|
| formic acid | O=COC(O)/C=C/c1ccc(F)cc1 | 12.8 | -7.5 |
| hydrogen chloride | OC(Cl)/C=C/c1ccc(F)cc1 | 18.4 | -6.1 |
| methyl vinyl ether | CO[C@@H]1COC=C[C@H]1c1ccc(F)cc1 | 33.2 | -20.4 |
| silane | O/C=C\C([SiH3])c1ccc(F)cc1 | 36.3 | -15.4 |
| imidazole | O=C[C@@H]1C=C2C=CC(F)=C[C@@H]2[C@H]2N=CN[C@@H]12 | 37.1 | +7.4 |
| furan | O=C/C=C/[C@]12C=C[C@](F)(C=C1)[C@@H]1OC=C[C@@H]12 | 40.0 | +18.6 |
| hydrazine | NNC(CC=O)c1ccc(F)cc1 | 41.2 | -15.1 |